Calculated relative energies of isomers, kcal/mol (gas phase, electronic energies; best shapes found; ±0.6 kcal/mol)

| isomer | energy |
|---|---|
| CC(=O)[C@@H](CN)[C@@H](Cl)C=O | 0.0 |
| CC1=C(CN)[C@@H](Cl)[C@H](O)O1 | 0.8 |
| C/C(O)=C(\CN)C(Cl)C=O | 10.1 |

| isomer | energy |
|---|---|
| CC1CCCC[SiH2]O1 | 0.0 |
| CC1(O[SiH3])CCCC1 | 7.6 |
| CC(=O)CCCC[SiH3] | 32.5 |
| C/C(O)=C/CCC[SiH3] | 42.2 |
| C=C(O)CCCC[SiH3] | 44.8 |